Computed reactions, easiest found (gas phase, no zero-point energy; reactants and products apart; closed-shell steps only)

Reactant: CCN1[C@H](Cl)S[C@H]1Br
Product: CC/[N+](=C/Cl)C([S-])Br
Barrier: 1.86 ± 0.03 eV
Reaction energy: 0.96 ± 0.02 eV

Reactant: NSC(=O)/C=C(\O)C=O
Product: NS/C(O)=C/C(=O)C=O
Barrier: 0.33 ± 0.03 eV
Reaction energy: 0.29 ± 0.03 eV

Reactant: NSC(=O)/C=C(\O)C=O
Product: NSC(=O)C=C=O.[C-]#[O+].[H][H]
Barrier: 3.01 ± 0.03 eV
Reaction energy: 1.48 ± 0.03 eV

Reactant: COC(O)C#CONC(O)O
Product: COC(O)C=C=O.NC(=O)O
Barrier: 1.70 ± 0.03 eV
Reaction energy: -3.98 ± 0.03 eV

Reactant: COC(O)C#CONC(O)O
Product: CO.O=CC#CONC(O)O
Barrier: 2.06 ± 0.03 eV
Reaction energy: 0.55 ± 0.03 eV

Reactant: COC(O)C#CONC(O)O
Product: COC(O)C#CO/N=C\O.O
Barrier: 2.29 ± 0.03 eV
Reaction energy: 0.17 ± 0.03 eV

Reactant: C=C(Cl)CC(C)(C#N)OCO
Product: C=C(Cl)CC(C)(O)C#N.C=O
Barrier: 2.16 ± 0.03 eV
Reaction energy: 0.64 ± 0.03 eV

Reactant: C=C(Cl)CC(C)(C#N)OCO
Product: C=C(Cl)CN=C=C(C)OCO
Barrier: 2.34 ± 0.03 eV
Reaction energy: 1.44 ± 0.03 eV

Reactant: C=C(Cl)CC(C)(C#N)OCO
Product: C=C(Cl)CC(C)=C=N.O=CO
Barrier: 2.59 ± 0.03 eV
Reaction energy: 0.55 ± 0.03 eV

Reactant: C=C(Cl)CC(C)(C#N)OCO
Product: C=C=CC(C)(C#N)OCO.Cl
Barrier: 3.20 ± 0.03 eV
Reaction energy: 1.40 ± 0.03 eV

Reactant: C=C(Cl)CC(C)(C#N)OCO
Product: CC1(OCO)CC(Cl)=CC1=N
Barrier: 4.14 ± 0.03 eV
Reaction energy: -0.34 ± 0.03 eV

Reactant: C=C(Cl)CC(C)(C#N)OCO
Product: C=C(Cl)/C=C(\C)OCO.[C-]#[NH+]
Barrier: 4.16 ± 0.09 eV
Reaction energy: 1.68 ± 0.03 eV

Reactant: OS[C][S-]
Product: OC(=S)[S-]
Barrier: 0.64 ± 0.01 eV
Reaction energy: -1.69 ± 0.01 eV

Reactant: OS[C][S-]
Product: [O-]SC=S
Barrier: 1.21 ± 0.01 eV
Reaction energy: -0.73 ± 0.01 eV

Reactant: CC1C=C(O)C(=O)S1
Product: CC1=[S+]C([O-])=C(O)C1
Barrier: 2.47 ± 0.03 eV
Reaction energy: 2.01 ± 0.09 eV

Reactant: CC1C=C(O)C(=O)S1
Product: CC1CC(=O)C(=O)S1
Barrier: 3.30 ± 0.02 eV
Reaction energy: 0.16 ± 0.02 eV

Reactant: CC1C=C(O)C(=O)S1
Product: CC(C=C=O)SC=O
Barrier: 4.80 ± 0.02 eV
Reaction energy: 1.11 ± 0.03 eV

Reactant: C/C=C(\C=S)C(N)=O
Product: C/C=C(\C=S)C(=N)O
Barrier: 1.96 ± 0.03 eV
Reaction energy: 0.57 ± 0.02 eV

Reactant: C/C=C(\C=S)C(N)=O
Product: NC(=O)C1(C=S)CC1
Barrier: 2.60 ± 0.09 eV
Reaction energy: 0.26 ± 0.02 eV

Reactant: C/C=C(\C=S)C(N)=O
Product: C/C=C\C=S.N=C=O
Barrier: 3.52 ± 0.02 eV
Reaction energy: 0.75 ± 0.03 eV

Reactant: CSC(N)C=N.N=C1[C-]=[NH+]C1=O
Product: CS[C@H](N)/C=N\[C@@H]1NC(=O)C1=N
Barrier: 0.88 ± 0.04 eV
Reaction energy: -2.52 ± 0.04 eV